Lowest calculated barriers found (electronic energies, gas phase; products apart; closed-shell steps only)

# O=CCB(O)O

| product | reaction energy (kJ/mol) | barrier (kJ/mol) |
|---|---|---|
| C=COB(O)O | -56 ± 2 | 146 ± 2 |
| OB1CC(O)O1 | 85 ± 2 | 256 ± 2 |
| O/C=C\B(O)O | 15 ± 2 | 266 ± 2 |
| C=C=O.OBO | 151 ± 2 | 272 ± 2 |

# O=C(S)COc1ccccc1

| product | reaction energy (kJ/mol) | barrier (kJ/mol) |
|---|---|---|
| OC(=S)COc1ccccc1 | 14 ± 3 | 140 ± 3 |
| S=C1COC2(C=CC=CC2)O1 | 97 ± 3 | 214 ± 3 |
| O=C=COc1ccccc1.S | 169 ± 3 | 287 ± 3 |
| O/C(S)=C/Oc1ccccc1 | 78 ± 3 | 293 ± 3 |
| S[C@@]12COC3=C[C@@H](C=C[C@@H]31)O2 | 281 ± 4 | 316 ± 3 |
| O=CC(=O)S.c1ccccc1 | 45 ± 3 | 431 ± 3 |

# C=CCCC(=O)C(F)F

| product | reaction energy (kJ/mol) | barrier (kJ/mol) |
|---|---|---|
| C=CCOC(=C)C(F)F | 74 ± 3 | 211 ± 3 |
| CC1CCC(=C(F)F)O1 | 15 ± 3 | 239 ± 3 |
| OC1(C(F)F)CC=CC1 | -50 ± 3 | 250 ± 3 |
| FC(F)C1=CCCCO1 | -24 ± 3 | 271 ± 3 |
| FC(F)=C1CCCCO1 | 20 ± 3 | 272 ± 3 |
| CC1CC=C(C(F)F)O1 | -19 ± 3 | 274 ± 3 |
| C=C(O)C(F)F.C=C=C | 180 ± 3 | 302 ± 3 |
| C=CC/C=C(/O)C(F)F | 41 ± 3 | 304 ± 3 |

# N#Cc1ccc(C(=O)CO)cc1

| product | reaction energy (kJ/mol) | barrier (kJ/mol) |
|---|---|---|
| N#Cc1ccc(C2(O)CO2)cc1 | 87 ± 4 | 237 ± 4 |